Computed reactions, easiest found (electronic energies, gas phase; products apart; from a machine-learned potential, ±3 kJ/mol)

Start: CC(=S)[C@H]1CCO[C@@]1(C)CO

| product | barrier (kJ/mol) | reaction energy (kJ/mol) | kind |
|---|---|---|---|
| C=C(CO)OCC/C=C(\C)S | 213 | 90 |  |
| CC(=S)C(CCO)/C(C)=C/O | 298 | 42 |  |
| C=C(CO)C(CCO)C(C)=S | 301 | 66 |  |
| C.C[C@]12COC(=S)[C@H]1CCO2 | 341 | -11 | loss of methane |
| C=C[C@H](C(C)=S)[C@@](C)(O)CO | 362 | 56 |  |
| C=O.CC(=S)[C@H]1CCO[C@@H]1C | 420 | 93 | loss of formaldehyde |